Calculated reactions (electronic energies, gas phase; relative to separate molecules; closed-shell steps only)

From C=[N+]=[N-].C=[O+][O-]

| product | barrier (kcal/mol) | kind |
|---|---|---|
| C=[N+]1[N-]COO1 | 3.0 ± 0.5 | [3+2] cycloaddition |
| C=O.C=O.N#N | 10.8 ± 0.6 | loss of formaldehyde |
| C1N=NCOO1 | 18.9 ± 2.1 | [3+3] cycloaddition |


From C=[N+]=[N-].[SiH4]

| product | barrier (kcal/mol) | kind |
|---|---|---|
| C/N=N\[SiH3] | 24.0 ± 0.3 | addition |
| C[SiH3].N#N | 28.5 ± 0.3 |  |
| C=NN[SiH3] | 32.6 ± 0.3 | addition |
| [N-]=[NH+]C[SiH3] | 43.1 ± 0.3 | addition |


From CCC(C)(C)C[SiH3]

| product | barrier (kcal/mol) | kind |
|---|---|---|
| CC.CC(C)=C[SiH3] | 102.6 ± 0.5 | loss of ethane |
| C=C(C)CC.C[SiH3] | 104.8 ± 0.5 |  |
| CC=C(C)C.C[SiH3] | 105.0 ± 0.5 |  |


From CC=C=C(C)C(N)N

| product | barrier (kcal/mol) | kind |
|---|---|---|
| CC=C=C(C)C=N.N | 56.5 ± 0.6 | loss of ammonia |
| CC=C=CC.N=CN | 65.5 ± 0.6 |  |


From CS(=O)C=[N+]=[N-]

| product | barrier (kcal/mol) | kind |
|---|---|---|
| CC=S=O.N#N | 26.4 ± 0.4 | loss of nitrogen |
| C[S+]1[CH-]O1.N#N | 31.6 ± 0.4 | loss of nitrogen |
| C[S+](O)[C-]=[N+]=[N-] | 43.5 ± 0.4 | [1,3] hydrogen shift |
| CS12([O-])=C[N+]1=N2 | 44.3 ± 0.4 |  |
| C#[N+][NH-].C=S=O | 49.7 ± 0.4 |  |
| [CH2-][S+](O)C=[N+]=[N-] | 50.6 ± 0.5 | [1,3] hydrogen shift |
| C/N=N\C=S=O | 53.8 ± 0.5 | [1,4] shift of a group |


From C#COCN.CC1=N[C]CO1

| product | barrier (kcal/mol) | kind |
|---|---|---|
| CC1=NC2(C=C2OCN)CO1 | 2.2 ± 0.8 | [2+1] cycloaddition |